[1,5] shift of a group, calculated (gas phase, no zero-point energy; closed-shell steps only)

(barrier, reaction energy; kcal/mol)
NC1C=CN=C1C(=O)Br>>N[C@@H]1C(=C=O)N=C[C@H]1Br  48.1 ± 0.7  11.5 ± 0.7
NC1C=CN=C1C(=O)Br>>NC1(C(=O)Br)C=CC=N1  37.4 ± 0.6  -2.0 ± 0.6
C=C(N)/C(Cl)=C\SS>>N/C(CS)=C(\Cl)C=S  33.5 ± 0.6  -6.5 ± 0.6
CC1(C)C=NC=C(O)C1>>CC1=CN=CC(C)(O)C1  58.6 ± 0.6  0.5 ± 0.6
CC#C/C(C=C(C)C)=N\OCl>>CC(Cl)=C=C(C=C(C)C)N=O  17.8 ± 2.1  -26.6 ± 0.8
O=C(/C=C(/O)c1cccs1)CO>>O=C=C/C(O)=C1/SC=CC1CO  78.7 ± 0.8  26.8 ± 0.8